Computed reactions, easiest found (gas phase, electronic energies; reactants and products apart; closed-shell steps only)

Reactions of CCOC(=N)N(C)N
  C=C.CN(N)C(N)=O   Ea = 46.6 ± 0.6 kcal/mol, ΔE 0.0 ± 0.6 kcal/mol
  CCO.CN(N)C#N   Ea = 69.6 ± 0.6 kcal/mol, ΔE 23.4 ± 0.6 kcal/mol
  CCO.C[N+](=N)[C-]=N   Ea = 75.3 ± 0.6 kcal/mol, ΔE 66.2 ± 0.6 kcal/mol
  CCOC#N.CNN   Ea = 94.5 ± 0.6 kcal/mol, ΔE 31.1 ± 0.6 kcal/mol
Reactions of CC(C)(C)[O+]=C=CO
  CC(C)C[O+]=C=CO   Ea = 24.1 ± 0.3 kcal/mol, ΔE 12.3 ± 0.3 kcal/mol
  CC(C)(C)[O+]1C=C1O   Ea = 42.1 ± 2.0 kcal/mol, ΔE 32.1 ± 0.3 kcal/mol
  CC(C)(C)/[O+]=C\C=O   Ea = 44.8 ± 0.4 kcal/mol, ΔE -12.9 ± 0.3 kcal/mol
Reactions of CC=C(Cl)Cl.N=CSC1CC1
  C=CC(Cl)(Cl)NCSC1CC1   Ea = 38.2 ± 0.8 kcal/mol, ΔE -11.2 ± 0.8 kcal/mol
  C=CC(Cl)(Cl)C(N)SC1CC1   Ea = 39.7 ± 0.8 kcal/mol, ΔE -13.6 ± 0.8 kcal/mol
Reactions of C=C([SiH3])/C(C=O)=C/O
  C=C([SiH3])C1=COC1O   Ea = 52.0 ± 0.6 kcal/mol, ΔE 27.3 ± 0.6 kcal/mol
  C=C1[SiH2]OC/C1=C\O   Ea = 63.2 ± 0.6 kcal/mol, ΔE -21.9 ± 0.6 kcal/mol
  CC(=[SiH2])/C(C=O)=C/O   Ea = 66.9 ± 0.6 kcal/mol, ΔE 17.0 ± 0.6 kcal/mol
  C=C([SiH2-])/C(C=[OH+])=C\O   Ea = 69.2 ± 2.1 kcal/mol, ΔE 61.2 ± 2.1 kcal/mol
  C=C1[SiH2]OC=C1CO   Ea = 77.8 ± 0.6 kcal/mol, ΔE -25.5 ± 0.6 kcal/mol
Reactions of BrC1=C2CCN2S1.OCCN(O)S
  OCCN(S)O[C@@]12CCN1S[C@@H]2Br   Ea = 40.7 ± 0.9 kcal/mol, ΔE -39.9 ± 0.9 kcal/mol
Reactions of C=N[C@@](C)(F)[C@H]1CN1
  C=NC(=C)C1CN1.F   Ea = 51.2 ± 0.6 kcal/mol, ΔE 17.6 ± 0.6 kcal/mol
  C/N=C(/C)F.C1=NC1   Ea = 58.5 ± 0.6 kcal/mol, ΔE 29.4 ± 0.6 kcal/mol
  C=CNC/N=C(/C)F   Ea = 61.9 ± 0.6 kcal/mol, ΔE -15.9 ± 0.6 kcal/mol
  C/N=C(/C)F.C1=CN1   Ea = 80.9 ± 0.6 kcal/mol, ΔE 62.8 ± 0.6 kcal/mol
  C[C@@]1(F)NCN2C[C@@H]21   Ea = 83.9 ± 0.7 kcal/mol, ΔE -10.2 ± 0.6 kcal/mol
Reactions of CCN1CC1O.S=C/N=C1\CN1
  CCN1C[C@@H]1O[C@]1(/N=C\S)CN1   Ea = 6.4 ± 0.8 kcal/mol, ΔE -23.9 ± 0.8 kcal/mol
Reactions of C=CC(=C)Br.N=C/N=C/Cl
  Cl/C=N/C1CC(Br)=CCN1   Ea = 24.2 ± 0.7 kcal/mol, ΔE -31.8 ± 0.7 kcal/mol
Reactions of C/N=C\SCOO
  C=[O+][O-].CNC=S   Ea = 45.1 ± 0.5 kcal/mol, ΔE 39.9 ± 0.5 kcal/mol
  C/N=C\SOCO   Ea = 46.8 ± 0.6 kcal/mol, ΔE -45.2 ± 0.5 kcal/mol
Reactions of CC(N)(Cl)PSNO
  CC(=N)PSNO.Cl   Ea = 25.4 ± 0.6 kcal/mol, ΔE 18.5 ± 0.6 kcal/mol
  C=C(N)PSNO.Cl   Ea = 28.4 ± 0.6 kcal/mol, ΔE 19.9 ± 0.6 kcal/mol
  CC(N)P(Cl)SNO   Ea = 37.2 ± 0.6 kcal/mol, ΔE -13.6 ± 0.6 kcal/mol
Reactions of CCCO/C(C)=C(/C)CCl
  C=CC.CC(=O)C(C)CCl   Ea = 45.5 ± 0.7 kcal/mol, ΔE 3.1 ± 0.7 kcal/mol
  C[C@@H]1CO[C@@]1(C)[C@@H](C)CCl   Ea = 93.2 ± 0.7 kcal/mol, ΔE 0.2 ± 0.7 kcal/mol
Reactions of C[C@@]1(S)ONC[C@@]1(N)O
  CC1(S)ONCC1=O.N   Ea = 41.0 ± 0.6 kcal/mol, ΔE 8.3 ± 0.6 kcal/mol
  CC1(S)ONCC1=N.O   Ea = 57.5 ± 0.6 kcal/mol, ΔE 12.2 ± 0.6 kcal/mol
  C=C1ONCC1(N)O.S   Ea = 58.7 ± 0.7 kcal/mol, ΔE 21.1 ± 0.6 kcal/mol
  CC1(S)ONC=C1N.O   Ea = 64.8 ± 0.6 kcal/mol, ΔE 15.7 ± 0.6 kcal/mol
  CNOC(C)(S)C(N)=O   Ea = 71.0 ± 0.7 kcal/mol, ΔE -7.5 ± 0.6 kcal/mol